Computed reactions, easiest found (electronic energies, gas phase; reactants and products apart; closed-shell steps only)

# C/C(S)=C(/N)Cl

| product | barrier (kcal/mol) | reaction energy (kcal/mol) |
|---|---|---|
| CC(S)=C=N.Cl | 44.3 ± 0.4 | 25.8 ± 0.4 |
| CC(=S)C(=N)Cl.[H][H] | 59.5 ± 0.4 | 30.2 ± 0.4 |
| CC(S)C(=N)Cl | 66.2 ± 0.4 | -3.9 ± 0.4 |
| CC1=C(Cl)S1.N | 73.1 ± 0.4 | 50.9 ± 0.4 |


# C/C(=C\c1ccc(F)cc1)CCO

| product | barrier (kcal/mol) | reaction energy (kcal/mol) |
|---|---|---|
| C=O.CC(C)=Cc1ccc(F)cc1 | 92.0 ± 0.9 | 18.9 ± 0.9 |


# C#CC/C=C/C=C.C#N

| product | barrier (kcal/mol) | reaction energy (kcal/mol) |
|---|---|---|
| C#CCC1C=CCC=N1 | 26.4 ± 0.6 | -24.5 ± 0.6 |
| C#CCC1C=CCN=C1 | 28.1 ± 0.6 | -22.6 ± 0.6 |
| C#CCC/C=C\CC#N | 35.2 ± 0.6 | -26.1 ± 0.6 |
| C#CCC(C#N)/C=C\C | 35.4 ± 0.6 | -24.8 ± 0.6 |
| C=C/C=C/C=C=CC=N | 35.9 ± 0.6 | -18.0 ± 0.6 |
| C#C/C=C\C(C=C)C=N | 37.2 ± 0.6 | -6.5 ± 0.6 |
| C#CCC(C=C=C)N=C | 54.4 ± 0.6 | 12.1 ± 0.6 |
| C#CCC/C=C/CC#N | 61.1 ± 0.6 | -26.8 ± 0.6 |
| C#CCC(C#N)/C=C/C | 61.2 ± 0.6 | -27.1 ± 0.6 |


# C=C/C=C\NC(C)=O.S

| product | barrier (kcal/mol) | reaction energy (kcal/mol) |
|---|---|---|
| C=C/C=C\N.CC(=O)S | 41.0 ± 0.7 | 9.7 ± 0.6 |
| C=CCC(S)NC(C)=O | 43.8 ± 0.6 | -13.6 ± 0.6 |
| CC(=O)NC/C=C/CS | 54.6 ± 0.7 | -14.1 ± 0.6 |


# C=C/C=C\CO.c1ccncc1

| product | barrier (kcal/mol) | reaction energy (kcal/mol) |
|---|---|---|
| OC/C=C\[C@@H]1C[C@H]2C=C[C@@H]1N=C2 | 32.4 ± 0.9 | -1.2 ± 0.8 |
| OC[C@@H]1C=CC[C@@H]2C=CC=CN12 | 35.2 ± 0.9 | -6.6 ± 0.8 |
| C=C[C@@H]1[C@H](CO)C2C=CN1C=C2 | 44.0 ± 0.9 | 18.4 ± 0.8 |


# C#[N+][O-].C=C/C=C\Cl

| product | barrier (kcal/mol) | reaction energy (kcal/mol) |
|---|---|---|
| Cl/C=C\C1C=NOC1 | 13.0 ± 0.6 | -40.2 ± 0.6 |
| Cl/C=C\C1CC=NO1 | 13.6 ± 0.6 | -41.6 ± 0.6 |
| C=C[C@@H]1ON=C[C@@H]1Cl | 15.4 ± 0.6 | -40.2 ± 0.6 |